Computed reactions, easiest found (gas phase, electronic energies; relative to separate molecules; machine-learned potential, ±0.04 eV)

{"reactant": "C=C/C(Cc1cccs1)=[O+]\\[BH2-]C", "reactions_ev": [{"product": "CBO/C(=C\\C)Cc1cccs1", "barrier": 0.62, "reaction_energy": -1.85, "type": "[1,5] hydrogen shift"}]}

{"reactant": "C#CC1(C)SS1.C=C(N)C(O)=S", "reactions_ev": [{"product": "CC1(C2=CCC(N)=C(O)S2)SS1", "barrier": 0.75, "reaction_energy": -1.89, "type": "[4+2] cycloaddition"}]}